[R]C1C2CC12: calculated barriers against R (gas phase, no zero-point energy; lowest routes found)

R = mercapto: SC1[C@H]2C[C@H]12 → C=C/C=C/S

barrier, kcal/mol
OC1[C@H]2C[C@H]12 → C=C/C=C/O: 39.5 ± 0.2
SC1[C@H]2C[C@H]12 → C=C/C=C/S: 42.2 ± 0.3
C1[C@@H]2C[C@H]12 → C=CC=C: 42.8 ± 0.2
BrC1[C@H]2C[C@H]12 → C=C/C=C/Br: 43.3 ± 0.4
FC(F)(F)OC1[C@H]2C[C@H]12 → C=C/C=C/OC(F)(F)F: 44.4 ± 0.6
FC1[C@H]2C[C@H]12 → C=C/C=C/F: 44.7 ± 0.3
COC1[C@H]2C[C@H]12 → C=C/C=C/OC: 45.2 ± 0.2